Calculated reactions, lowest barriers found (gas phase, electronic energies; reactants and products apart)

reaction, barrier, reaction energy (eV)
N#CCCO.c1c[nH]cn1 >> OCCC1=N[C@@H]2C=N[C@H]1N2  1.63 ± 0.03  0.97 ± 0.03
N#CCCO.c1c[nH]cn1 >> N=C(CCO)n1ccnc1  1.99 ± 0.03  -0.25 ± 0.03
N#CCCO.c1c[nH]cn1 >> N=C(CCO)C1C=NC=N1  2.10 ± 0.03  0.40 ± 0.03
N#CCCO.c1c[nH]cn1 >> N=C(CCO)C1N=CC=N1  2.28 ± 0.03  0.32 ± 0.03
N#CCCO.c1c[nH]cn1 >> OCC/C=N/C1C=NC=N1  2.97 ± 0.03  0.68 ± 0.03
N#CS.NO >> N=C=S.NO  0.79 ± 0.02  -0.37 ± 0.02
N#CS.NO >> N=C(S)NO  2.06 ± 0.02  -0.71 ± 0.02
N#CS.NO >> N=C(S)ON  2.22 ± 0.02  -0.64 ± 0.02